Computed reactant, transition state and product (gas phase, electronic energies; from a machine-learned potential, ±0.8 kcal/mol)

C[C@@H]1O[C@H](Cl)[C@@](C)(O)C=C1Cl → C/C=C(\Cl)[C@@H](Cl)[C@](C)(O)C=O

Start (Å)
C -0.516 -0.287 -2.656
C -0.244 0.667 -1.501
O 1.074 0.491 -0.960
C 1.229 -0.349 0.129
Cl 0.918 -2.084 -0.290
C 0.379 0.100 1.320
C 0.417 -0.867 2.483
O 0.967 1.306 1.807
C -1.026 0.369 0.858
C -1.282 0.627 -0.419
Cl -2.882 1.012 -0.953
H -0.688 -1.300 -2.304
H -1.389 0.050 -3.209
H 0.345 -0.283 -3.319
H -0.224 1.684 -1.897
H 2.279 -0.307 0.396
H 1.447 -1.080 2.762
H -0.081 -0.402 3.332
H -0.085 -1.797 2.233
H 0.941 1.951 1.094
H -1.812 0.398 1.601

Saddle point (Å), 51.0 kcal/mol above the start
C -0.459 0.732 -2.929
C -0.340 0.757 -1.456
O 1.321 -0.570 -1.012
C 1.251 -0.848 0.176
Cl -0.483 -2.592 0.418
C 0.415 0.007 1.173
C 0.599 -0.465 2.598
O 0.943 1.329 1.019
C -0.995 -0.137 0.686
C -1.313 0.241 -0.600
Cl -2.837 -0.260 -1.247
H -0.904 -0.196 -3.275
H -1.115 1.551 -3.239
H 0.515 0.882 -3.386
H 0.386 1.414 -1.012
H 1.960 -1.544 0.629
H 1.654 -0.415 2.864
H 0.040 0.182 3.276
H 0.242 -1.485 2.711
H 0.639 1.849 1.768
H -1.753 -0.531 1.343

Product (Å), 7.1 kcal/mol from the start
C -0.699 0.757 -3.091
C -0.373 0.387 -1.684
O 2.513 0.316 0.193
C 1.679 -0.471 0.577
Cl -0.859 -2.375 0.730
C 0.402 0.006 1.245
C 0.502 -0.407 2.717
O 0.316 1.406 1.165
C -0.877 -0.572 0.611
C -1.189 -0.191 -0.804
Cl -2.829 -0.588 -1.230
H -1.729 0.524 -3.342
H -0.533 1.824 -3.244
H -0.040 0.228 -3.780
H 0.625 0.627 -1.346
H 1.833 -1.556 0.513
H 1.343 0.117 3.165
H -0.409 -0.103 3.232
H 0.635 -1.480 2.837
H 1.159 1.709 0.801
H -1.709 -0.261 1.242

Changing bonds at start, saddle and product (Å; atoms numbered as listed): C2–O3 1.44, 2.17, 3.44; C4–Cl5 1.81, 2.47, 3.18; Cl5–C9 3.33, 2.52, 1.81